Computed reactions, easiest found (electronic energies, gas phase; relative to separate molecules)

product, barrier, reaction energy (kcal/mol)

Reactions of C=C=C(Br)OC.PCS/C=C\S
C=C1C(SCP)[CH-][SH+]C1(Br)OC	29.7 ± 2.2	1.6 ± 0.9  ([3+2] cycloaddition)